Computed reactions, easiest found (electronic energies, gas phase; reactants and products apart; closed-shell steps only; machine-learned potential)

Start: C=CCC(O)(CC)CN
- C=CC.CCC(=O)CN: barrier 46.7 ± 0.6 kcal/mol; energy change +10.9 ± 0.6 kcal/mol
- C=CC.CC/C(O)=C\N: barrier 63.9 ± 0.7 kcal/mol; energy change +23.3 ± 0.6 kcal/mol
- C=CC/C(=C\C)CN.O: barrier 74.6 ± 0.6 kcal/mol; energy change +16.4 ± 0.6 kcal/mol
- C=CC/C(=C/N)CC.O: barrier 75.6 ± 0.6 kcal/mol; energy change +12.2 ± 0.6 kcal/mol
- CCC1(CN)CCCO1: barrier 76.5 ± 0.6 kcal/mol; energy change -8.7 ± 0.6 kcal/mol
- C=CCC(=O)CN.CC: barrier 89.7 ± 0.6 kcal/mol; energy change +12.1 ± 0.6 kcal/mol


Start: CSC(C)(C)C(C)(O)Br
- Br.CSC(C)(C)C(C)=O: barrier 25.6 ± 0.7 kcal/mol; energy change +7.0 ± 0.7 kcal/mol
- CC(C)(C)C(=O)Br.CS: barrier 67.0 ± 0.6 kcal/mol; energy change +6.0 ± 0.6 kcal/mol
- C=C(C)C(C)(O)Br.CS: barrier 70.6 ± 0.7 kcal/mol; energy change +22.7 ± 0.6 kcal/mol
- C=C(Br)C(C)(C)SC.O: barrier 75.6 ± 0.6 kcal/mol; energy change +18.1 ± 0.6 kcal/mol


Start: C=C=CC(=N)Cl.CPC(N)S
- C=C(/C=C(\[NH-])Cl)[NH2+]C(S)PC: barrier 24.9 ± 0.8 kcal/mol; energy change +15.8 ± 0.8 kcal/mol
- C=C(/C=C(/N)Cl)NC(S)PC: barrier 52.1 ± 0.8 kcal/mol; energy change -29.4 ± 0.8 kcal/mol


Start: CC#CB(C)C.CCSCCF
- CB(C)F.CC#CCCSCC: barrier 54.1 ± 0.9 kcal/mol; energy change -37.3 ± 0.8 kcal/mol
- CB(C)/C(C)=C/CCSCCF: barrier 85.7 ± 2.2 kcal/mol; energy change -24.3 ± 0.8 kcal/mol


Start: CNC(C)SP.CO/C=C/BO
- CO[C@H](CBO)N(C)[C@H](C)SP: barrier 51.0 ± 0.9 kcal/mol; energy change -9.9 ± 0.8 kcal/mol


Start: BCCC1=CC1.S/C=C/CS
- BCC[C@H]1C[C@@H]1[C@H](C=S)CS: barrier 15.2 ± 0.8 kcal/mol; energy change -48.6 ± 0.8 kcal/mol
- BCCC1(C(C=S)CS)CC1: barrier 15.2 ± 0.8 kcal/mol; energy change -47.5 ± 0.8 kcal/mol
- BCC[C@H]1C[C@@H]1[C@@H](C=S)CS: barrier 16.4 ± 0.8 kcal/mol; energy change -46.8 ± 0.8 kcal/mol


Start: CC(O)(F)SS.SSC1C2=C1C2
- C[C@](F)(O[C@@]12C[C@@H]1[C@@H]2SS)SS: barrier 30.1 ± 0.8 kcal/mol; energy change -59.5 ± 0.8 kcal/mol


Start: C#CC(C=O)CC
- C=C.C=C=CC=O: barrier 55.8 ± 0.3 kcal/mol; energy change +21.7 ± 0.3 kcal/mol
- CCc1ccoc1: barrier 56.7 ± 0.3 kcal/mol; energy change -33.2 ± 0.3 kcal/mol
- CCC=C=CC=O: barrier 57.6 ± 0.3 kcal/mol; energy change -6.0 ± 0.3 kcal/mol
- CCC1=C=COC1: barrier 60.9 ± 0.3 kcal/mol; energy change +33.1 ± 0.3 kcal/mol
- C#C/C(=C/O)CC: barrier 68.2 ± 0.3 kcal/mol; energy change +3.5 ± 0.3 kcal/mol
- C#C/C(=C\O)CC: barrier 69.7 ± 0.3 kcal/mol; energy change +0.2 ± 0.3 kcal/mol